[R]C(O)C(O)C=O: computed barriers for 9 substituents R (gas phase, electronic energies; products apart; closed-shell steps only; lowest routes found)

R = isopropenyl: C=C(C)[C@H](O)[C@@H](O)C=O → C=C(C)C(O)C=O.[C-]#[O+].[H][H]

| R | barrier (kJ/mol) | reaction energy (kJ/mol) |
|---|---|---|
| fluoro | 279 ± 2 | 129 ± 2 |
| 2-thienyl | 289 ± 3 | 122 ± 3 |
| H | 291 ± 1 | 118 ± 1 |
| 4-chlorophenyl | 291 ± 4 | 117 ± 4 |
| isopropenyl | 291 ± 2 | 113 ± 2 |
| methoxy | 292 ± 2 | 127 ± 1 |
| vinyl | 297 ± 1 | 116 ± 1 |
| aminomethyl | 306 ± 2 | 116 ± 2 |
| methoxymethyl | 307 ± 2 | 121 ± 2 |